Calculated reactions (gas phase, electronic energies; reactants and products apart; closed-shell steps only; machine-learned potential, ±2 kJ/mol)

C1O[CH:1]=[C:2]2NC12.[C]1N=[C:3]=CN=[CH:4]1>>[C]1N=[C:3]2C=N[C@H:4]1[C@@:2]13N[C@@H]1CO[C@H:1]32
formed C1-C3, C2-C4
Ea = 33 kJ/mol, ΔE = -235 kJ/mol

C=CCSCC([NH2:1])=[O:2]>>C=CCSCC(=[NH:1])[OH:2]
broken N1-H3; formed O2-H3
Ea = 198 kJ/mol, ΔE = +51 kJ/mol

C(SC[CH:1]=[CH2:2])C([NH2:3])=[O:4]>>C1SC[CH2:1][CH2:2][O:4]C1=[NH:3]
broken N3-H5; formed C1-H5, C2-O4
Ea = 253 kJ/mol, ΔE = +27 kJ/mol

C=CCS[CH2:1]C(N)=[O:2]>>C=CCS/[CH:1]=C(\N)[OH:2]
broken C1-H3; formed O2-H3
Ea = 277 kJ/mol, ΔE = +76 kJ/mol

C=CCS[CH2:1][C:2](=O)[NH2:3]>>C=CCS[CH3:1].O=[C:2]=[NH:3]
broken C1-C2, N3-H4; formed C1-H4
Ea = 361 kJ/mol, ΔE = +66 kJ/mol

NC[C@]1(C=O)C[C@@H:2]([CH3:1])[NH:3]1>>NCC1(C=O)C[CH2:2][CH2:1][NH:3]1
broken C1-H4, C2-N3; formed C1-N3, C2-H4
Ea = 406 kJ/mol, ΔE = -71 kJ/mol